Calculated reaction energies (electronic energies, gas phase; reactants and products apart; closed-shell steps only; from a machine-learned potential, ±0.6 kcal/mol)

reaction, reaction energy (kcal/mol)
BC/C=C/F>>BC(F)C=C,3
BC/C=C/F>>FCC1BC1,11
CCCC(=O)SCN>>C=N.CCCC(O)=S,28
CCCC(=O)SCN>>CCCC(=O)[NH2+]C[S-],35
CCCC(=O)SCN>>CCCC(=S)OCN,9
CCCC(=O)SCN>>C=N.CCCC(=O)S,26
CCCC(=O)SCN>>CCC=C=O.NCS,38
CCCC(=O)SCN>>CC/C=C(\O)SCN,17
C/C=C\SSC.ClC=C(Cl)Cl>>C=C[C@H](SSC)[C@@H](Cl)C(Cl)Cl,-25
C/C=C\SSC.ClC=C(Cl)Cl>>C=CC(SSC)C(Cl)(Cl)CCl,-24
CC1=NO[C@H](C)[C@@H]1C>>CC(=N)C(C)C(C)=O,-28
CC1=NO[C@H](C)[C@@H]1C>>C[C@H]1[C@@H](C)[C@@]1(C)N=O,34
CC1=NO[C@H](C)[C@@H]1C>>C=CC(C)/C(C)=N\O,16
CC1=NO[C@H](C)[C@@H]1C>>C=C1NO[C@H](C)[C@@H]1C,18
CC1=NO[C@H](C)[C@@H]1C>>CC/C(C)=C(/C)N=O,25